[1,5] hydrogen shift, calculated (gas phase, electronic energies; closed-shell steps only; machine-learned potential)

reaction energy, barrier in kJ/mol
- N/N=C(/Cl)C(=S)C1CC1 → N=N/C(Cl)=C(\S)C1CC1: 34 ± 3, 60 ± 3
- C=C(N)/C=C(\N)OC(C)(C)O → C/C(N)=C\C(=N)OC(C)(C)O: -53 ± 3, 102 ± 3
- CC#C/N=C(\O)CS → CC=C=NC(=O)CS: -34 ± 2, 110 ± 2
- CC/C=C1\C(=O)COC1Br → C/C=C/C1=C(O)COC1Br: 20 ± 3, 143 ± 3
- C/N=C\N=C(C)C → C=N/C=N\C(C)C: 24 ± 2, 143 ± 2
- BCC(=C)/N=N\C → BC/C(C)=N/N=C: -81 ± 2, 143 ± 2
- C/C=C(/C)C#CSC → C=CC(C)=C=CSC: 2 ± 2, 198 ± 2
- C/N=N\CC(C)=C=C=S → C=C(C#CS)C/N=N\C: 25 ± 3, 244 ± 3
- C=C([SiH3])/C=C(\N)CC → C/C=C(N)/C=C(\C)[SiH3]: 4 ± 2, 254 ± 2
- C=C(C)/C(C)=C1\CON1S → CC(C)=C(C)C1=CON1S: -9 ± 3, 289 ± 3
- CS/C(C)=C\C=N → C=C(/C=C/N)SC: 7 ± 2, 328 ± 2
- Cc1occ(O)c1C → C=C1OCC(O)=C1C: 37 ± 1, 356 ± 2
- NSO/N=C1/C=C(O)CC1 → NSONC1=CC(=O)CC1: -3 ± 3, 371 ± 3
- C/C=C(\C=N\C1CC1)SC → CC/C(=C/N=C1CC1)SC: 50 ± 3, 388 ± 3
- NSO/N=C1/C=C(O)CC1 → NSONC1=CC(O)=CC1: 74 ± 3, 392 ± 3